Loss of acetaldehyde: 6 computed examples (gas phase, electronic energies; products apart; closed-shell steps only; machine-learned potential, ±3 kJ/mol)

(reaction energy; kJ/mol)
C=C1[C@H](C)OO[C@@]1([SiH3])CC → C=C=C(CC)O[SiH3].CC=O: -179
CC=C=C(NC)[C@H](C)[C@H](C)O → C/C=C/C(=C\C)NC.CC=O: 1
CC(=S)C(=N)C(C)O → CC(S)=C=N.CC=O: 121
CC(=O)OCOB(O)O → CC=O.O=COB(O)O: 69
CCOB(O)O → CC=O.OBO: 196
C#CN[C@H](N)C#CC[C@@H](C)O → C#CNC(N)C#CC.CC=O: 56